Calculated barriers (gas phase, no zero-point energy; closed-shell steps only; machine-learned potential)

reactant: CC(=S)N(C)C(O)CN
product: C/N=C(\C)S.NCC=O
barrier: 148 ± 3 kJ/mol

reactant: CC(=S)N(C)C(O)CN
product: CNC(C)=S.NCC=O
barrier: 238 ± 3 kJ/mol

reactant: CC(=S)N(C)C(O)CN
product: CC(=S)N(C)/C=C/N.O
barrier: 305 ± 3 kJ/mol

reactant: CC(=S)N(C)C(O)CN
product: CC(=S)N(C)C=O.CN
barrier: 354 ± 3 kJ/mol

reactant: CC(=S)N(C)C(O)CN
product: C[C@H]1SO[C@H](CN)N1C
barrier: 368 ± 9 kJ/mol

reactant: CSC(C)(C)N(C)C
product: CC(C)([S-])[N+](C)(C)C
barrier: 275 ± 2 kJ/mol

reactant: CSC(C)(C)N(C)C
product: C=C(C)SC.CNC
barrier: 280 ± 2 kJ/mol

reactant: CSC(C)(C)N(C)C
product: [CH2-][SH+]C(C)(C)N(C)C
barrier: 324 ± 2 kJ/mol

reactant: CSC(C)(C)N(C)C
product: CN(C)SC(C)(C)C
barrier: 370 ± 2 kJ/mol

reactant: CCC(=S)SC1CC1
product: C=CCSC(=S)CC
barrier: 216 ± 2 kJ/mol

reactant: CCC(=S)SC1CC1
product: C/C=C(\S)SC1CC1
barrier: 261 ± 2 kJ/mol

reactant: CCC(=S)SC1CC1
product: C1=CC1.CCC(=S)S
barrier: 274 ± 2 kJ/mol

reactant: CCC(=S)SC1CC1
product: CCC(=S)CCC=S
barrier: 290 ± 2 kJ/mol

reactant: CCC(=S)SC1CC1
product: CC=C=S.SC1CC1
barrier: 326 ± 2 kJ/mol

reactant: CCC(=S)SC1CC1
product: CCC(=S)[SH+][C-]1CC1
barrier: 424 ± 3 kJ/mol

reactant: NCC1NCCC1=O
product: C=N.OC1=CNCC1
barrier: 202 ± 2 kJ/mol

reactant: NCC1NCCC1=O
product: NCC1[NH2+]CC=C1[O-]
barrier: 243 ± 2 kJ/mol

reactant: NCC1NCCC1=O
product: C=NC(CN)C(C)=O
barrier: 282 ± 2 kJ/mol

reactant: NCC1NCCC1=O
product: N/C=C/C(=O)CCN
barrier: 304 ± 2 kJ/mol

reactant: NCC1NCCC1=O
product: NCC1NCC=C1O
barrier: 331 ± 3 kJ/mol

reactant: NCC1NCCC1=O
product: NCC1=C(O)CCN1
barrier: 341 ± 2 kJ/mol

reactant: NCC1NCCC1=O
product: C=CC=O.N=CCN
barrier: 345 ± 9 kJ/mol

reactant: NCC1NCCC1=O
product: NC[C@H]1N2CC[C@]12O
barrier: 355 ± 2 kJ/mol

reactant: OC[OH+][B-](F)(F)F
product: C=[O+][B-](F)(F)F.O
barrier: 171 ± 2 kJ/mol

reactant: OC[OH+][B-](F)(F)F
product: O/C=[O+]/[B-](F)(F)F.[H][H]
barrier: 346 ± 2 kJ/mol

reactant: C[C@H]1C[C@H](C)N(C)[C@@H](N=O)N1
product: C=N[C@@H](C)C[C@H](C)N/C=N/O
barrier: 144 ± 3 kJ/mol

reactant: C[C@H]1C[C@H](C)N(C)[C@@H](N=O)N1
product: C[C@H]1C[C@H](C)N(C)C=N1.N=O
barrier: 155 ± 10 kJ/mol

reactant: C[C@H]1C[C@H](C)N(C)[C@@H](N=O)N1
product: C[C@H]1[CH-][C@H](C)N(C)[C@@H](N=O)[NH2+]1
barrier: 322 ± 3 kJ/mol

reactant: C[C@H]1C[C@H](C)N(C)[C@@H](N=O)N1
product: C/C=N/C(N=O)N(C)C(C)C
barrier: 372 ± 9 kJ/mol